Computed reactions, easiest found (gas phase, no zero-point energy; products apart; closed-shell steps only; from a machine-learned potential)

product, barrier, reaction energy (kcal/mol)

Reactions of C/C=N/[C@@H]1OCC[C@@H]1C
C=CCCO/C=N\CC	55.0 ± 0.6	18.4 ± 0.6
CCN[C@@H]1OC=C[C@@H]1C	70.5 ± 2.1	5.2 ± 0.6
C=C/N=C/C(C)CCO	73.7 ± 0.6	12.6 ± 0.6
C/C=N/C(=O)C(C)CC	88.8 ± 2.1	-10.1 ± 0.6

---

Reactions of CC(C)COC=C=O
CC1(C)COC1C=O	50.9 ± 2.0	-9.8 ± 0.3
CC1COCC(=O)C1	57.6 ± 0.3	-32.4 ± 0.3
C[C@@H]1CO[C@@H](C=O)C1	57.8 ± 2.0	-26.8 ± 0.3
C#CO.CC(C)C=O	66.3 ± 0.3	25.5 ± 0.3
CC(=O)[C@@H]1OC[C@H]1C	79.8 ± 0.5	-15.3 ± 0.3

---

Reactions of CC(O)(O)[C@@]1(C)CO[C@@]1(C)Cl
CC(=O)[C@@]1(C)CO[C@@]1(C)Cl.O	47.8 ± 0.8	6.7 ± 0.8  (loss of water)

---

Reactions of C=C(F)/C(=C(/F)S)N(C)N
C/C(F)=C(\C(F)=S)N(C)N	20.0 ± 0.7	-11.1 ± 0.7  ([1,5] hydrogen shift)
CN(N)C1=C(F)CC1(F)S	33.6 ± 0.7	-2.7 ± 0.7  (ring closure (ring of 4))
C/C(F)=C(/C(F)=S)N(C)N	39.1 ± 0.7	-11.6 ± 0.7  ([1,5] hydrogen shift)
C=C(F)C(C(F)=S)N(C)N	52.1 ± 0.7	-7.1 ± 0.7  ([1,3] hydrogen shift)